Calculated reaction energies (gas phase, no zero-point energy; reactants and products apart)

# C=C(O)C(=C)SC
* CSC1=C(O)CC1, reaction energy +5.3 ± 0.5 kcal/mol
* C=C([O-])/C(C)=[S+]\C, reaction energy +32.8 ± 0.5 kcal/mol
* C=C(SC)C(C)=O, reaction energy -9.1 ± 0.5 kcal/mol
* C=C1SC1(O)CC, reaction energy +4.3 ± 0.5 kcal/mol
* C=[S+][C-](C)C(=C)O, reaction energy +30.2 ± 0.5 kcal/mol
* C#CC(=C)SC.O, reaction energy +31.3 ± 0.5 kcal/mol


# OCC=C=CCS
* OC/C=C/C1CS1, reaction energy -14.8 ± 0.5 kcal/mol
* C#CCCO.C=S, reaction energy +27.2 ± 0.5 kcal/mol
* C#CCCS.C=O, reaction energy +19.9 ± 0.5 kcal/mol
* C=C=CCS.C=O, reaction energy +19.5 ± 0.5 kcal/mol


# C[C@H]1CPCO[C@]1(C)N
* CC(=N)C(C)CPCO, reaction energy +10.3 ± 0.6 kcal/mol
* C=PC[C@H](C)[C@@](C)(N)O, reaction energy +11.2 ± 0.6 kcal/mol
* C=C(N)OCPCCC, reaction energy +20.0 ± 0.6 kcal/mol
* CCCPCOC(C)=N, reaction energy +8.2 ± 0.6 kcal/mol


# C=C(O)CC#COC(C)N
* C=C(O)CC=C=O.CC=N, reaction energy -9.9 ± 0.7 kcal/mol
* C=C(O)CC=C=O.C=CN, reaction energy -6.8 ± 0.7 kcal/mol


# C=C(C=O)C(C)(O)C(=N)CS
* CC1=C(C=O)CSCC1=N.O, reaction energy -5.3 ± 0.8 kcal/mol
* C[C@]1(O)C(=N)CSC[C@H]1C=O, reaction energy -16.4 ± 0.8 kcal/mol
* C=CC=O.CC(=O)C(=N)CS, reaction energy +15.8 ± 0.8 kcal/mol
* C=C(C=O)C(C)(O)C#N.CS, reaction energy +16.1 ± 0.8 kcal/mol


# N=C=C=C=CO.ONC/N=C/F
* N=C1C#C[C@H](O)[C@@H](F)N1CNO, reaction energy -17.1 ± 0.9 kcal/mol
* ONC/N=C/F.[NH+]#CC=C=C[O-], reaction energy +18.1 ± 0.9 kcal/mol


# O=C=C(Cl)SC(=S)NCO
* C=O.N=C(S)SC(Cl)=C=O, reaction energy +31.8 ± 0.7 kcal/mol
* O=C=C(Cl)S/C(S)=N\CO, reaction energy +15.7 ± 0.7 kcal/mol
* O=C=C(Cl)S/C([S-])=N/C[OH2+], reaction energy +53.1 ± 0.7 kcal/mol
* C=NC(=S)SC(Cl)=C=O.O, reaction energy +24.4 ± 0.7 kcal/mol
* O=CC(=S)Cl.OCN=C=S, reaction energy +13.8 ± 0.7 kcal/mol
* O=C=C(S)Cl.OCN=C=S, reaction energy +28.8 ± 0.7 kcal/mol
* OCNC(=S)SOC#CCl, reaction energy +50.0 ± 0.7 kcal/mol
* O=C=C(Cl)SC1(S)NCO1, reaction energy +32.6 ± 0.7 kcal/mol


# C[C@]12CC=CN(S)[C@@]1(C)CO2
* C[C@]12CO[C@@]1(C)C=CC=N2.S, reaction energy +4.4 ± 0.8 kcal/mol
* C[C@]12CCC=[N+]([S-])[C@@]1(C)CO2, reaction energy -2.4 ± 0.8 kcal/mol
* CC1=CC=CN(S)C1(C)CO, reaction energy -10.7 ± 0.8 kcal/mol
* C=O.CC1=C(C)N(S)C=CC1, reaction energy +11.1 ± 0.8 kcal/mol
* C=C1CC=CN(S)C1(C)CO, reaction energy -3.7 ± 0.8 kcal/mol
* C=C(C)N(S)/C=C\CC(C)=O, reaction energy -0.1 ± 0.8 kcal/mol
* C=C1COC1(C)CC/C=N/S, reaction energy +14.4 ± 0.8 kcal/mol


# C=CC(C=S)OP
* C=C/C=C\S.O=P, reaction energy +5.6 ± 0.5 kcal/mol
* C/C=C/C=S.O=P, reaction energy +1.3 ± 0.5 kcal/mol
* C=CC(C[S-])[O+]=P, reaction energy +28.2 ± 2.1 kcal/mol
* C=C/C(C[S-])=[O+]/P, reaction energy +34.2 ± 2.1 kcal/mol
* C=C/C(=C\S)OP, reaction energy -6.0 ± 0.5 kcal/mol
* C#C.PO/C=C/S, reaction energy +37.5 ± 0.5 kcal/mol


# N=C(Cl)C1(/N=C\O)CC1
* CC/C(=N/C=O)C(=N)Cl, reaction energy -12.0 ± 0.6 kcal/mol


# C1=CC2=C(CS2)O1.C=COC#CO
* C=COC(=C=O)C1COC2=C1SC2, reaction energy -44.1 ± 0.9 kcal/mol


# C#CC(C)/C=N\CC
* C=C1[C@H](C)[C@H]1/N=C\C, reaction energy +1.8 ± 0.6 kcal/mol
* C.C#C/C=C/N=C/C, reaction energy +9.4 ± 0.6 kcal/mol
* C.C#C/C(C)=C/N=C, reaction energy +12.5 ± 0.6 kcal/mol